Calculated barriers (gas phase, electronic energies; relative to separate molecules; closed-shell steps only)

reaction, barrier (kJ/mol)
FCCC1CC[SiH2]C1 -> C=CC1CC[SiH2]C1.F | 267 ± 2
FCCC1CC[SiH2]C1 -> CC[C@H]1CC[Si@@H](F)C1 | 324 ± 2
FCCC1CC[SiH2]C1 -> CC(CC=[SiH2])CCF | 419 ± 2
C=C(COC)[C@H](C)[C@@H](C)N -> C=C(C)[C@H](C)[C@@H](C)N.C=O | 206 ± 3
C=C(COC)[C@H](C)[C@@H](C)N -> C.C=C(COC)C(C)C=N | 366 ± 9
COCC(C)=N.O=CC1NO1 -> COCC(C)(N)O/C=C1\NO1 | 167 ± 3
BrC1=C2[CH-][S+]12.COC1(N)CC1 -> NC1(OCC2[CH-][S+]=C2Br)CC1 | 14 ± 3
BrC1=C2[CH-][S+]12.COC1(N)CC1 -> CO[C@@]1(N)C[C@@]2([CH-][S+]=C2Br)C1 | 16 ± 3
CC#CN(C)P.NC1OC=CO1 -> CC#CN(C)P[C@H]1CO[C@@H](N)O1 | 152 ± 4
CC#CN(C)P.NC1OC=CO1 -> CC#CN(C)PO/C=C\OCN | 195 ± 4
C=NC(C)(CN)NC -> C/N=C(/C)CN.C=N | 233 ± 2
C=NC(C)(CN)NC -> C=NC(=C)CN.CN | 302 ± 2
C=NC(C)(CN)NC -> C.C=N/C(CN)=N/C | 449 ± 2
C=C=NC1C=C1.NSC1=C(Br)C1 -> C=C=N[C@H]1C[C@@H]1[C@@]1(SN)C=C1Br | 86 ± 4
C=C=NC1C=C1.NSC1=C(Br)C1 -> C#CN(C1C=C1)[C@]1(SN)C[C@H]1Br | 140 ± 4
O=NOC1(OOCl)CC1 -> O=NCCC(=O)OOCl | 108 ± 3
O=NOC1(OOCl)CC1 -> C=C(CON=O)OOCl | 263 ± 3
CCC(O)(/N=C/S)N(Br)OC -> CCC(O)(NC=S)N(Br)OC | 127 ± 3
CCC(O)(/N=C/S)N(Br)OC -> CCC(=O)/N=C/S.CONBr | 170 ± 3
CCC(O)(/N=C/S)N(Br)OC -> CCC(=O)N(Br)OC.N=CS | 188 ± 3
CCC(O)(/N=C/S)N(Br)OC -> CBr.CCC(O)(N=O)/N=C/S | 255 ± 3
ClC1(Br)CCCS1 -> Cl[C-]1CCC[S+]1Br | 131 ± 2
ClC1(Br)CCCS1 -> Br.ClC1=CCCS1 | 154 ± 2
ClC1(Br)CCCS1 -> BrC1=CCCS1.Cl | 177 ± 2
ClC1(Br)CCCS1 -> C=CCC(S)(Cl)Br | 331 ± 9
ClC1(Br)CCCS1 -> ClC1(CBr)CCS1 | 335 ± 2
ClC1(Br)CCCS1 -> ClCC1(Br)CCS1 | 358 ± 2
CCC1(CS)CCB1N -> CCC1=CB(N)CC1.S | 228 ± 3
CCC1(CS)CCB1N -> CCC1CCB(N)SC1 | 231 ± 3
CCC1(CS)CCB1N -> CCC(B=N)(CC)CS | 294 ± 3
CCC1(CS)CCB1N -> CCC(CS)CCB=N | 303 ± 3
CCC1(CS)CCB1N -> C=S.CCC1CCB1N | 304 ± 3
CC[C@H]1N[C@H]1Cl.N=CCC1=CN1 -> CC[C@@H]1[C@H](Cl)N1[C@@H](N)CC1=CN1 | 178 ± 4